Calculated reaction energies (gas phase, electronic energies; machine-learned potential, ±0.5 kcal/mol)

**C[CH+]C(C)C(F)F**

| product | reaction energy (kcal/mol) | kind |
|---|---|---|
| CCC(C)[C+](F)F | -3.1 | [1,3] hydrogen shift |
| CC(C)C[C+](F)F | -2.6 |  |